Easiest reactions found, calculated (electronic energies, gas phase; reactants and products apart; closed-shell steps only)

Reactant: CCN(C=O)OCBr
Product: CC/N=C\O.O=CBr
Barrier: 51.4 ± 0.6 kcal/mol
Reaction energy: -18.4 ± 0.6 kcal/mol

Reactant: CCN(C=O)OCBr
Product: C=C.O/C=N/OCBr
Barrier: 60.4 ± 0.6 kcal/mol
Reaction energy: 28.7 ± 0.6 kcal/mol

Reactant: CCC(C)(O)Br
Product: Br.CCC(C)=O
Barrier: 27.7 ± 0.5 kcal/mol
Reaction energy: 9.9 ± 0.5 kcal/mol

Reactant: CCC(C)(O)Br
Product: Br.C=C(O)CC
Barrier: 35.6 ± 0.4 kcal/mol
Reaction energy: 21.6 ± 0.5 kcal/mol

Reactant: CCC(C)(O)Br
Product: C=C(Br)CC.O
Barrier: 75.8 ± 0.4 kcal/mol
Reaction energy: 19.4 ± 0.4 kcal/mol

Reactant: CCC(C)(O)Br
Product: C/C=C(\C)Br.O
Barrier: 78.4 ± 0.4 kcal/mol
Reaction energy: 18.1 ± 0.4 kcal/mol

Reactant: CC(O)(C=C=O)CO
Product: CC1(O)C=C(O)OC1
Barrier: 43.8 ± 0.4 kcal/mol
Reaction energy: -7.9 ± 0.3 kcal/mol

Reactant: CC(O)(C=C=O)CO
Product: CC1(O)COC(=O)C1
Barrier: 50.4 ± 0.3 kcal/mol
Reaction energy: -29.4 ± 0.3 kcal/mol

Reactant: CC(O)(C=C=O)CO
Product: C=C=O.CC(=O)CO
Barrier: 56.7 ± 0.3 kcal/mol
Reaction energy: 10.3 ± 0.3 kcal/mol

Reactant: CC(O)(C=C=O)CO
Product: C/C(O)=C\C=O.C=O
Barrier: 62.9 ± 0.3 kcal/mol
Reaction energy: 14.7 ± 0.3 kcal/mol

Reactant: CC(O)(C=C=O)CO
Product: CC(=C=C=O)CO.O
Barrier: 66.8 ± 0.3 kcal/mol
Reaction energy: 27.0 ± 0.3 kcal/mol

Reactant: CC(O)(C=C=O)CO
Product: CC1(CO)C=C(O)O1
Barrier: 72.0 ± 0.5 kcal/mol
Reaction energy: 15.0 ± 0.3 kcal/mol

Reactant: CC(O)(C=C=O)CO
Product: O=C1CC(O)(CO)C1
Barrier: 81.5 ± 0.3 kcal/mol
Reaction energy: 0.2 ± 0.3 kcal/mol

Reactant: CC(O)(C=C=O)CO
Product: CC(=O)C=C=O.CO
Barrier: 90.4 ± 0.3 kcal/mol
Reaction energy: 9.8 ± 0.3 kcal/mol

Reactant: CC(O)(C=C=O)CO
Product: C=O.CC(O)C=C=O
Barrier: 97.2 ± 0.3 kcal/mol
Reaction energy: 23.7 ± 0.3 kcal/mol

Reactant: C=C1SCN(C)C1(C)Cl
Product: CC1=C(CCl)SCN1C
Barrier: 24.6 ± 0.6 kcal/mol
Reaction energy: 2.8 ± 0.6 kcal/mol

Reactant: C=C1SCN(C)C1(C)Cl
Product: C=NCS/C(C)=C(\C)Cl
Barrier: 57.8 ± 0.7 kcal/mol
Reaction energy: 15.6 ± 0.7 kcal/mol

Reactant: C=C1SCN(C)C1(C)Cl
Product: C=NC(C)(Cl)C(=C)SC
Barrier: 90.5 ± 0.6 kcal/mol
Reaction energy: 15.8 ± 0.6 kcal/mol

Reactant: C=C1SCN(C)C1(C)Cl
Product: C=CC(C)(Cl)N(C)C=S
Barrier: 94.4 ± 2.1 kcal/mol
Reaction energy: 7.5 ± 0.7 kcal/mol

Reactant: C=C1SCN(C)C1(C)Cl
Product: C=NC(C)(Cl)C(=S)CC
Barrier: 98.4 ± 2.1 kcal/mol
Reaction energy: 10.8 ± 0.7 kcal/mol

Reactant: C/C(C=O)=C\O.C=C(F)N(N)S
Product: CC(C=O)(C=O)C(C)(F)N(N)S
Barrier: 19.0 ± 0.8 kcal/mol
Reaction energy: -28.8 ± 0.8 kcal/mol

Reactant: CC[C@H]1O[C@@]1(C)C#N
Product: CCC(=O)C(C)C#N
Barrier: 55.2 ± 2.1 kcal/mol
Reaction energy: -23.9 ± 0.6 kcal/mol

Reactant: CC[C@H]1O[C@@]1(C)C#N
Product: C/C=C/C(C)(O)C#N
Barrier: 62.1 ± 0.6 kcal/mol
Reaction energy: -9.5 ± 0.6 kcal/mol

Reactant: CC[C@H]1O[C@@]1(C)C#N
Product: C/C=C\OC(C)=C=N
Barrier: 64.0 ± 0.6 kcal/mol
Reaction energy: 28.5 ± 0.6 kcal/mol

Reactant: CC[C@H]1O[C@@]1(C)C#N
Product: C=C(C#N)C(O)CC
Barrier: 64.0 ± 0.6 kcal/mol
Reaction energy: -10.0 ± 0.6 kcal/mol

Reactant: CC[C@H]1O[C@@]1(C)C#N
Product: C/C=C/OC(C)=C=N
Barrier: 64.1 ± 0.6 kcal/mol
Reaction energy: 29.1 ± 0.6 kcal/mol

Reactant: CC[C@H]1O[C@@]1(C)C#N
Product: CCC(C#N)C(C)=O
Barrier: 66.5 ± 2.1 kcal/mol
Reaction energy: -23.9 ± 0.6 kcal/mol

Reactant: CC[C@H]1O[C@@]1(C)C#N
Product: CCC(C)C(=O)C#N
Barrier: 69.2 ± 2.1 kcal/mol
Reaction energy: -16.7 ± 0.6 kcal/mol

Reactant: C=C=C(N)[SiH](O)P
Product: C=C[C@]1(N)P[Si@@H]1O
Barrier: 29.8 ± 0.5 kcal/mol
Reaction energy: -0.6 ± 0.5 kcal/mol

Reactant: C=C=C(N)[SiH](O)P
Product: C=CC(=[NH2+])[SiH]([O-])P
Barrier: 38.0 ± 0.5 kcal/mol
Reaction energy: 15.2 ± 0.5 kcal/mol

Reactant: C=C=C(N)[SiH](O)P
Product: NC#CC[SiH](O)P
Barrier: 39.2 ± 0.5 kcal/mol
Reaction energy: 2.5 ± 0.5 kcal/mol

Reactant: C[C@H]1[C@H](O)N2BC[C@H]12
Product: C[C@H]1C=N[C@@H]1CBO
Barrier: 17.3 ± 0.6 kcal/mol
Reaction energy: -29.0 ± 0.6 kcal/mol

Reactant: C[C@H]1[C@H](O)N2BC[C@H]12
Product: C[C@@H](C=O)[C@H]1CBN1
Barrier: 50.3 ± 0.6 kcal/mol
Reaction energy: -28.9 ± 0.6 kcal/mol

Reactant: CCN(OO)C(O)ON
Product: CC[NH+](O[O-])C(O)ON
Barrier: 41.6 ± 0.6 kcal/mol
Reaction energy: 28.4 ± 0.6 kcal/mol

Reactant: CCN(OO)C(O)ON
Product: C/C=N/C(O)ON.OO
Barrier: 49.4 ± 0.6 kcal/mol
Reaction energy: -14.3 ± 0.6 kcal/mol

Reactant: CB(O)C(F)C=N
Product: CB(O)N/C=C\F
Barrier: 42.3 ± 0.5 kcal/mol
Reaction energy: -23.2 ± 0.5 kcal/mol

Reactant: CB(O)C(F)C=N
Product: CC(B=O)C=N.F
Barrier: 69.6 ± 0.5 kcal/mol
Reaction energy: 4.8 ± 0.5 kcal/mol

Reactant: CB(O)C(F)C=N
Product: CB(O)C=C=N.F
Barrier: 73.2 ± 0.5 kcal/mol
Reaction energy: 8.4 ± 0.5 kcal/mol

Reactant: C#CC(=O)C1NO1
Product: C#CC(=O)NC=O
Barrier: 39.4 ± 2.1 kcal/mol
Reaction energy: -75.2 ± 0.5 kcal/mol

Reactant: C#CC(=O)C1NO1
Product: C#CC(=O)OC=N
Barrier: 40.3 ± 2.1 kcal/mol
Reaction energy: -58.4 ± 0.5 kcal/mol

Reactant: C#CC(=O)C1NO1
Product: C#CC(=O)/C=[NH+]\[O-]
Barrier: 43.8 ± 2.1 kcal/mol
Reaction energy: -9.0 ± 0.5 kcal/mol

Reactant: C#CC(=O)C1NO1
Product: C#C/C(O)=C1/NO1
Barrier: 72.8 ± 0.5 kcal/mol
Reaction energy: 18.4 ± 0.5 kcal/mol

Reactant: N[C@H]1N=C[C@@H](Br)C[C@@H]1F
Product: Br.N[C@H]1N=CC=C[C@@H]1F
Barrier: 51.6 ± 0.7 kcal/mol
Reaction energy: 19.7 ± 0.6 kcal/mol

Reactant: N[C@H]1N=C[C@@H](Br)C[C@@H]1F
Product: N=C[C@@H](F)C[C@H](Br)C=N
Barrier: 57.9 ± 0.6 kcal/mol
Reaction energy: 15.8 ± 0.6 kcal/mol

Reactant: N[C@H]1N=C[C@@H](Br)C[C@@H]1F
Product: F.N[C@@H]1C=C[C@H](Br)C=N1
Barrier: 60.1 ± 0.6 kcal/mol
Reaction energy: 11.9 ± 0.6 kcal/mol

Reactant: N[C@H]1N=C[C@@H](Br)C[C@@H]1F
Product: F.NC1=CCC(Br)C=N1
Barrier: 61.5 ± 0.6 kcal/mol
Reaction energy: 6.3 ± 0.6 kcal/mol

Reactant: N[C@H]1N=C[C@@H](Br)C[C@@H]1F
Product: [NH3+][C@H]1N=C[C@@H](Br)C[C-]1F
Barrier: 70.3 ± 0.7 kcal/mol
Reaction energy: 66.9 ± 0.6 kcal/mol